Calculated barriers (gas phase, no zero-point energy; relative to separate molecules; closed-shell steps only; machine-learned potential)

**Nc1ccc(/C=C/C=C=O)cc1**
1. N=C1C=CC(/C=C/C=C=O)=CC1; barrier 3.58 ± 0.04 eV

**CC(Br)P(C)S.N=C=C1CN1**
1. C[C@@H](Br)P(C)S[C@@]1([C]N)CN1; barrier 0.77 ± 0.03 eV
2. CC(Br)P(C)[S-].[NH+]#CC1CN1; barrier 0.97 ± 0.09 eV

**CNSC(=O)O.NC#CNCS**
1. CNSC([O-])(O)C(=C=[NH2+])NCS; barrier 1.22 ± 0.04 eV
2. CNSC(O)(O)C(=C=N)NCS; barrier 1.46 ± 0.04 eV
3. CNS.NC#CN(CS)C(=O)O; barrier 2.15 ± 0.04 eV

**C=C(Cl)C(C)(O)C=N**
1. C#N.C/C(O)=C(\C)Cl; barrier 1.78 ± 0.02 eV
2. C#CC(C)(O)C=N.Cl; barrier 2.97 ± 0.03 eV
3. C[C@]1(C=N)O[C@@]1(C)Cl; barrier 3.29 ± 0.02 eV
4. C=CCl.CC(=O)C=N; barrier 3.75 ± 0.02 eV
5. C=C(Cl)C(C)=C=N.O; barrier 3.76 ± 0.02 eV
6. C[C@]1(Cl)N=C[C@@]1(C)O; barrier 3.99 ± 0.02 eV
7. C[C@@]1(O)C=N[C@@]1(C)Cl; barrier 4.00 ± 0.02 eV
8. C.C=C(Cl)C(=O)C=N; barrier 4.05 ± 0.03 eV